Isomers by computed energy, eV (gas phase, electronic energies; best shapes found; machine-learned potential)

isomer,energy
C=C(S)/C(CC)=N/C,0.00
C=C/C(CC)=[N+](/C)[S-],0.55 ± 0.02
CCC1=C(C)SN1C,0.58 ± 0.03
C=C=C(CC)N(C)S,1.32 ± 0.02

isomer,energy
C=N/C=C1/CCON1C,0.00
C=C/C(=C/N=C)N(C)O,0.38 ± 0.03
CN1OCCC12C=NC2,0.38 ± 0.03
C=N[C]C1CCON1C,1.32 ± 0.03

isomer,energy
COC(=N)C1CCNC1,0.00
CO/C(N)=C1\CCNC1,0.63 ± 0.03
CO[C@H](N)[C@]12CCN1C2,1.88 ± 0.03
CO/C(N)=C1\[CH-]C[NH2+]C1,3.27 ± 0.03

isomer,energy
C=C=C1CCNC1(C)C,0.00
C=CC(=C)C(C)(C)N=C,0.19 ± 0.03
C=C=C(CCN)C(=C)C,0.48 ± 0.03
C=C(C)NCCC#CC,0.49 ± 0.03
C=CC12CCN1C2(C)C,0.77 ± 0.03
C=[C-]C1=CC[NH2+]C1(C)C,2.48 ± 0.03

isomer,energy
C[C+](C)/C=C/F,0.00
CC[CH+]/C=C/F,0.35 ± 0.02
C[C@H]1C[C@H]1[CH+]F,0.57 ± 0.02

isomer,energy
C=C(O)/C=C/C=O,0.00
C=C(O)C(=C)C=O,0.09 ± 0.01
CC(O)=C=CC=O,0.70 ± 0.01
C=C(O)C1=CC1O,1.81 ± 0.01
C/C(O)=C1C=C/1O,2.29 ± 0.01

isomer,energy
CC(O)C[SiH2]C(N)=O,0.00
CC(O)C[SiH2]C(=N)O,0.58 ± 0.02
C[C@H]1C[SiH2][C@@](N)(O)O1,0.62 ± 0.02
C/C=C/[SiH2]C(N)(O)O,1.00 ± 0.02

isomer,energy
C=NC(CC)OC,0.00
CC/C(C)=N\OC,0.66 ± 0.02
C/C=C\CNOC,1.53 ± 0.02
CCC1CN1OC,1.80 ± 0.02

isomer,energy
CC(=N)N=C(C)C,0.00
C=C(C)/N=C(\C)N,0.05 ± 0.02
C=C(C)NC(C)=N,0.07 ± 0.02

isomer,energy
C=CC(=O)CN,0.00
OC1=CCNC1,0.12 ± 0.02
C=CC1(O)CN1,0.94 ± 0.02
CC1=C(O)CN1,1.01 ± 0.02
C=C=C(O)CN,1.07 ± 0.02